Computed barriers and reaction energies (gas phase, electronic energies; products apart; ±1.1 kcal/mol)

C[C:4]#C[CH2:3][C:1](O)(c1ccc(C#N)cc1)[OH:2] → C[CH:4]=C=[CH2:3].N#Cc1ccc([C:1](O)=[O:2])cc1 (fragmentation): broken C1-C3, O2-H5; formed C4-H5; barrier 43.5 kcal/mol, energy change 2.5 kcal/mol

CC#CC[C:1](c1ccc(C#N)cc1)([OH:2])[OH:3] → CC#CC[C:1](c1ccc(C#N)cc1)=[O:2].[OH2:3] (loss of water): broken C1-O3, O2-H4; formed O3-H4; barrier 47.6 kcal/mol, energy change 9.0 kcal/mol